Hydrogen transfer between molecules: 10 computed examples (gas phase, no zero-point energy; relative to the pair in contact; products in contact; from a machine-learned potential, ±0.8 kcal/mol)

(barrier, reaction energy; kcal/mol)
CC(=O)C1=CC(=O)OC1=O.[BH4-] | B.CC(=O)C1C=C([O-])OC1=O | 9.9 | +6.6
O=C1C=CC(=O)O1.[BH4-] | B.O=C1CC=C([O-])O1 | 10.4 | +5.5
O=C1C=C(C2CO2)C(=O)O1.[BH4-] | B.O=C1CC(C2CO2)=C([O-])O1 | 10.8 | +2.8
C=C[O-].O=C1C=C(CF)C(=O)O1 | C=CO.O=C1OC([O-])=C=C1CF | 12.8 | +11.6
C=CCC1=CC(=O)OC1=O.[N-]=[N+]=[N-] | C=C/C=C1\C=C([O-])OC1=O.[N-]=[N+]=N | 13.6 | +1.3
CC1=CC(=O)OC1=O.O=N[O-] | C=C1C=C([O-])OC1=O.O=NO | 14.7 | +10.1
F.[C-]#Cc1ccc(F)cc1 | C#Cc1ccc(F)cc1.[F-] | 18.9 | +10.1
C=C[O-].O=C1C=C(CCl)C(=O)O1 | CC=O.O=C1OC([O-])=C/C1=C/Cl | 21.9 | -9.3
O=C1C=C(C(F)F)C(=O)O1.O=P([O-])(O)O | O=C1OC([O-])=CC1=C(F)F.O=P(O)(O)O | 26.5 | +5.1
C=[N+]([O-])[O-].CC(C)c1ccccc1 | C[C-](C)c1ccccc1.C[N+](=O)[O-] | 29.9 | +23.6